Isomers, calculated energies in kcal/mol (electronic energies, gas phase; best shapes found; from a machine-learned potential, ±0.3 kcal/mol)

C=C(OC=O)C(C)=O < CC(=O)C1(C=O)CO1 < CC1=C(OC=O)CO1 < CC(=O)[C@@]12CO[C@@H]1O2
0.0, 23.7, 29.0, 42.5